Partners for O=C(Cl)Cc1ccc(F)cc1: lowest calculated barriers found (electronic energies, gas phase; reactants and products apart; machine-learned potential, ±4 kJ/mol)

| partner | products | barrier (kJ/mol) | reaction energy (kJ/mol) |
|---|---|---|---|
| phosphoric acid | O=P(O)(O)OC(O)(Cl)Cc1ccc(F)cc1 | 48 | -28 |
| formic acid | O=COC(O)(Cl)Cc1ccc(F)cc1 | 60 | -13 |
| hydrogen sulfide | Cl.O=C(S)Cc1ccc(F)cc1 | 114 | -11 |
| hydroxylamine | ONC(O)(Cl)Cc1ccc(F)cc1 | 116 | -41 |
| 2-methoxybutadiene | C=CC(C)(OC)O/C(Cl)=C\c1ccc(F)cc1 | 119 | 10 |
| imidazole | O=C(Cl)C[C@]12C=C[C@](F)(C=C1)[C@@H]1NC=N[C@@H]12 | 170 | 63 |